Loss of ethylene, calculated (electronic energies, gas phase; products apart; closed-shell steps only; machine-learned potential, ±0.6 kcal/mol)

(barrier, reaction energy; kcal/mol)
- CCC(F)(F)/C(C=O)=C(/C)N → C=C.CC(N)C(C=O)=C(F)F: 80, 47
- CCN(C)CNSC → C=C.CNCNSC: 71, 21
- CCS[SiH2]/N=C(\C)CCCO → C/C(CCCO)=N\[SiH2]S.C=C: 73, 25
- CCN(N)C(N)=O → C=C.NNC(N)=O: 83, 24
- CCC1(C#CN)CCO1 → C=C.NC=C=C1CCO1: 58, 24
- C=CN(CC)CNO → C/C=N\CNO.C=C: 61, 22
- CCOC1=CCNC1 → C=C.O=C1CCNC1: 49, 7
- C=CC(NC(C)=O)[Se]C → C=C.C[Se]/C=N/C(C)=O: 99, 28
- CCOC(=O)CN(C)O → C=C.CN(O)CC(=O)O: 56, 18
- CCN(N)C(N)=O → C=C.N/N=C(/N)O: 67, 34
- CCSPC → C=C.CPS: 67, 25
- C=C(F)N(CC)C(=O)O → C/C(F)=N/C(=O)O.C=C: 54, 16